Calculated reaction energies (electronic energies, gas phase; products apart; ±0.4 kcal/mol)

Reactions of C[SiH2]CN(C)C
- C[SiH-]C[NH+](C)C: ΔE +47.4 kcal/mol  ([1,3] hydrogen shift)
- CN(C)[SiH](C)C: ΔE -29.8 kcal/mol
- CC[SiH2]N(C)C: ΔE -16.3 kcal/mol
- CN1C[SiH](C)C1.[H][H]: ΔE +28.9 kcal/mol  (loss of hydrogen)
- C=[SiH]CN(C)C.[H][H]: ΔE +56.9 kcal/mol  (loss of hydrogen)
- C.CN1C[SiH2]C1: ΔE +23.9 kcal/mol  (loss of methane)

Reactions of C=C(OC)C(C)OCCC
- C/C=C(\C)OC.CCC=O: ΔE +5.7 kcal/mol
- C=CC(=C)OC.CCCO: ΔE +16.3 kcal/mol
- C#CC(C)OCCC.CO: ΔE +36.0 kcal/mol  (loss of methanol)
- CCCO[C@@]1(C)C[C@@H]1OC: ΔE +12.8 kcal/mol
- C=C(OC)C(C)=O.CCC: ΔE 0.0 kcal/mol
- C#COC.CCCOCC: ΔE +51.6 kcal/mol

Reactions of C=CC(N)S(C)=O
- C/C=C\N.C=S=O: ΔE +14.2 kcal/mol
- C=C[C]N.CSO: ΔE +48.5 kcal/mol
- C=CC(N)[S+]([CH2-])O: ΔE +29.7 kcal/mol  ([1,3] hydrogen shift)

Reactions of C=NCC(F)N(C)O
- CN1OCNCC1F: ΔE -13.9 kcal/mol
- C=NCC(F)N=C.O: ΔE -21.8 kcal/mol  (loss of water)
- C=NC/C(F)=N\C.O: ΔE -23.6 kcal/mol  (loss of water)